Calculated reaction path (electronic energies, gas phase; ±2 kJ/mol)

C=C(N)C(N)(F)C(=N)NC → CN1C(=N)[C@@](N)(F)[C@@]1(C)N

Start (Å)
C 0.0 -1.2 -2.0
C 0.5 -1.2 -0.8
N 0.4 -2.2 0.2
C 1.0 0.1 -0.2
N 1.4 1.0 -1.1
F 2.2 -0.3 0.6
C 0.1 0.7 0.9
N 0.4 1.1 2.0
N -1.2 0.9 0.4
C -2.2 1.4 1.3
H 0.0 -0.4 -2.6
H -0.4 -2.2 -2.4
H 0.2 -3.1 -0.2
H 1.2 -2.3 0.8
H 1.7 1.9 -0.7
H 2.1 0.6 -1.8
H 1.4 0.9 2.2
H -1.4 0.3 -0.4
H -3.2 1.4 0.7
H -2.0 2.4 1.6
H -2.3 0.7 2.1

Saddle point (Å), 187 kJ/mol above the start
C -0.5 -1.0 -1.7
C 0.5 -1.2 -0.7
N 0.8 -2.3 -0.1
C 1.1 0.0 -0.0
N 1.5 1.0 -1.0
F 2.1 -0.4 0.8
C -0.0 0.7 0.9
N 0.4 1.2 2.0
N -1.2 0.6 0.4
C -2.2 1.4 1.1
H -0.1 -0.3 -2.5
H -0.9 -1.9 -2.1
H 0.3 -3.2 -0.4
H 1.4 -2.4 0.7
H 1.6 1.9 -0.5
H 2.4 0.8 -1.4
H 1.4 1.1 2.2
H -1.1 -0.3 -1.1
H -3.2 1.4 0.6
H -1.9 2.4 1.3
H -2.4 0.9 2.1

Product (Å), 20 kJ/mol from the start
C -0.6 -0.5 -1.6
C 0.1 -0.7 -0.2
N 0.5 -2.0 -0.0
C 1.3 0.3 0.1
N 1.8 1.1 -1.0
F 2.3 -0.3 0.8
C 0.3 1.0 1.0
N 0.2 2.1 1.6
N -0.6 0.0 0.9
C -2.0 0.1 1.1
H 0.1 -0.8 -2.4
H -1.5 -1.1 -1.6
H -0.3 -2.6 -0.1
H 0.9 -2.2 0.9
H 2.3 1.9 -0.7
H 2.3 0.5 -1.6
H 1.0 2.7 1.6
H -0.9 0.5 -1.7
H -2.6 0.4 0.3
H -2.2 0.8 2.0
H -2.4 -0.9 1.4

Bond lengths, start to saddle to product (Å; atoms in order): N9–H18 1.00, 1.70, 2.67; C1–H18 2.67, 1.17, 1.09; C2–N9 2.90, 2.73, 1.49


CC[C@@H]1C=CN[C@@H]1C → CCC1CC=[NH+][C-]1C (hydrogen shift)

Start (Å)
C 0.9 -1.4 2.0
C 0.1 -1.1 0.7
C 0.6 0.2 0.0
C 0.4 1.4 0.9
C -0.7 2.0 0.4
N -1.3 1.4 -0.7
C -0.2 0.6 -1.3
C -0.7 -0.6 -2.1
H 2.0 -1.5 1.8
H 0.6 -2.3 2.4
H 0.8 -0.6 2.7
H -0.9 -1.0 0.9
H 0.2 -1.9 0.0
H 1.7 0.1 -0.2
H 0.9 1.7 1.8
H -1.2 2.9 0.8
H -1.6 2.0 -1.4
H 0.5 1.2 -1.9
H -1.4 -1.2 -1.5
H -1.2 -0.2 -3.0
H 0.1 -1.2 -2.4

Saddle point (Å), 249 kJ/mol above the start
C 0.7 -1.3 2.1
C -0.1 -1.1 0.8
C 0.6 0.0 -0.0
C 0.6 1.4 0.6
C -0.8 1.9 0.4
N -1.2 1.2 -0.7
C -0.1 0.5 -1.3
C -0.4 -0.5 -2.4
H 1.7 -1.6 2.0
H 0.2 -2.1 2.7
H 0.7 -0.4 2.8
H -1.1 -0.8 1.0
H -0.1 -2.0 0.2
H 1.6 -0.3 -0.3
H 1.2 1.8 1.4
H -1.3 2.7 0.7
H -2.0 1.5 -1.3
H 0.9 1.6 -0.8
H -1.0 -1.4 -2.1
H -1.0 0.0 -3.2
H 0.5 -0.8 -2.9

Product (Å), 132 kJ/mol from the start
C 0.9 -1.3 2.0
C 0.1 -1.0 0.8
C 0.6 0.1 -0.1
C 0.6 1.5 0.6
C -0.8 1.9 0.3
N -1.1 1.3 -0.9
C -0.3 0.4 -1.3
C -0.7 -0.7 -2.3
H 1.9 -1.5 1.7
H 0.5 -2.2 2.6
H 0.9 -0.5 2.7
H -1.0 -0.8 1.1
H 0.0 -1.9 0.1
H 1.7 -0.1 -0.4
H 0.8 1.5 1.7
H -1.2 2.9 0.4
H -1.9 1.6 -1.5
H 1.3 2.2 0.1
H -1.2 -1.5 -1.8
H -1.4 -0.3 -3.0
H 0.2 -1.1 -2.8

Bond lengths, start to saddle to product (Å; atoms in order): C7–H18 1.10, 1.61, 2.78; C4–H18 2.75, 1.44, 1.10


CBC(=O)CC#CC → CB/C(C)=C1/CC1=O

Start (Å)
C 0.2 2.0 0.8
B 1.2 0.9 0.1
C 1.2 0.7 -1.4
O 1.8 1.4 -2.2
C 0.4 -0.6 -1.9
C -0.3 -1.1 -0.8
C -0.9 -1.4 0.2
C -1.5 -1.9 1.5
H 0.0 1.8 1.8
H 0.8 2.9 0.7
H -0.7 2.2 0.2
H 2.0 0.4 0.8
H -0.3 -0.2 -2.7
H 1.1 -1.3 -2.3
H -2.1 -1.0 1.9
H -2.2 -2.7 1.3
H -0.8 -2.2 2.2

Saddle point (Å), 161 kJ/mol above the start
C 0.0 1.9 0.8
B 0.6 0.5 0.5
C 0.9 0.5 -1.5
O 1.5 1.5 -1.8
C 0.4 -0.7 -2.1
C -0.1 -0.6 -0.7
C -0.4 -0.8 0.5
C -1.2 -1.7 1.4
H -0.1 2.1 1.8
H 0.7 2.7 0.4
H -0.9 2.1 0.3
H 1.7 0.2 0.8
H -0.3 -0.6 -3.0
H 1.0 -1.6 -2.3
H -1.8 -1.1 2.1
H -1.7 -2.4 0.9
H -0.4 -2.1 2.1

Product (Å), 50 kJ/mol from the start
C 0.9 2.0 1.0
B 0.3 0.6 1.5
C -0.2 0.6 -2.0
O 0.0 1.7 -2.4
C -0.6 -0.8 -2.2
C -0.2 -0.2 -0.8
C -0.1 -0.5 0.5
C -0.4 -1.9 1.0
H 0.5 2.8 1.6
H 1.9 1.9 1.2
H 0.7 2.2 -0.0
H 0.2 0.4 2.6
H -1.7 -1.0 -2.4
H 0.1 -1.4 -2.7
H -1.2 -1.9 1.7
H -0.7 -2.6 0.2
H 0.5 -2.3 1.5

Changing bonds at start, saddle and product (Å; atoms numbered as listed): B2–C3 1.59, 2.01, 3.45; B2–C7 3.13, 1.61, 1.56; C3–C6 2.42, 1.71, 1.43